Calculated reactions, lowest barriers found (gas phase, no zero-point energy; reactants and products apart; closed-shell steps only)

# CCOO.CO/C(Cl)=C\O
→ CCOOC(Cl)(CO)OC: ΔE -1.03 ± 0.03 eV, barrier 2.21 ± 0.03 eV  (addition)
# CCCN(C)SC
→ C=S.CCCNC: ΔE +0.86 ± 0.02 eV, barrier 2.32 ± 0.02 eV
→ C=NCCC.CS: ΔE +0.45 ± 0.02 eV, barrier 2.75 ± 0.09 eV  (loss of methanethiol)
→ C=CC.CNSC: ΔE +0.88 ± 0.02 eV, barrier 3.23 ± 0.02 eV  (loss of propene)
# CCSP(C)/C(C)=C\NC
→ C/N=C/C(C)=P/C.CCS: ΔE +1.38 ± 0.03 eV, barrier 1.71 ± 0.03 eV
→ C.CCS/P=C(C)/C=N/C: ΔE +0.64 ± 0.03 eV, barrier 2.44 ± 0.03 eV  (loss of methane)
→ C.CCS/P=C(C)\C=N\C: ΔE +0.69 ± 0.03 eV, barrier 2.70 ± 0.03 eV  (loss of methane)
# C[C@@H]1NC[C@@H](S)[C@@]1(C)P
→ C[C@@H]1NC=C[C@@]1(C)P.S: ΔE +0.61 ± 0.03 eV, barrier 2.93 ± 0.09 eV  (loss of hydrogen sulfide)
→ C[C@H](P)[C@H](C)NCC=S: ΔE +0.66 ± 0.03 eV, barrier 3.12 ± 0.03 eV
→ CN[C@@H](C)[C@](C)(P)C=S: ΔE +0.59 ± 0.03 eV, barrier 3.14 ± 0.03 eV
→ C[C@@H]1N[C@@H](S)C[C@@]1(C)P: ΔE -0.19 ± 0.03 eV, barrier 3.27 ± 0.03 eV
→ C/C=N\C[C@@H](S)[C@@H](C)P: ΔE +0.46 ± 0.03 eV, barrier 4.57 ± 0.03 eV
# C=C(C#N)CC(N)C(C)C
→ C/C(C#N)=C/C(N)C(C)C: ΔE -0.14 ± 0.03 eV, barrier 3.50 ± 0.03 eV  ([1,3] hydrogen shift)
→ C=C(C)C#N.CC(C)C=N: ΔE +0.76 ± 0.03 eV, barrier 4.19 ± 0.03 eV
→ C=C(C#N)/C=C/N.CCC: ΔE +0.65 ± 0.03 eV, barrier 4.39 ± 0.03 eV
→ C=C(C#N)CC=N.CCC: ΔE +0.91 ± 0.03 eV, barrier 4.41 ± 0.03 eV
# C=C(C)C(=O)[SiH](C)C
→ CC(C)=C1O[Si]1(C)C: ΔE -0.21 ± 0.02 eV, barrier 2.30 ± 0.02 eV
→ C=C(C)[SiH](C)C.[C-]#[O+]: ΔE +0.07 ± 0.02 eV, barrier 2.67 ± 0.02 eV  (loss of carbon monoxide)
→ C=C(C)C(O)=[Si](C)C: ΔE +1.29 ± 0.02 eV, barrier 2.74 ± 0.02 eV  ([1,3] hydrogen shift)
→ C=C(C)C1O[Si]1(C)C: ΔE -0.15 ± 0.02 eV, barrier 3.05 ± 0.03 eV
# CC(C)(NN)C(=S)CO
→ CC(C)(N=N)C(S)CO: ΔE -0.08 ± 0.03 eV, barrier 1.85 ± 0.03 eV
→ C=O.CC(C)(C=S)NN: ΔE +1.02 ± 0.03 eV, barrier 3.35 ± 0.03 eV  (loss of formaldehyde)
→ CC(C)NN.S=C1CO1: ΔE +1.60 ± 0.03 eV, barrier 3.84 ± 0.03 eV
# N=C=C=NC(N)CO
→ N#CC=N.N=CCO: ΔE -0.95 ± 0.03 eV, barrier 0.62 ± 0.02 eV
→ C=O.N=C=C/N=C/N: ΔE -0.23 ± 0.02 eV, barrier 1.76 ± 0.02 eV  (loss of formaldehyde)
→ C=O.N=C=C/N=C\N: ΔE -0.18 ± 0.02 eV, barrier 1.79 ± 0.03 eV  (loss of formaldehyde)
→ N=C=C1NC(N)CO1: ΔE -0.65 ± 0.02 eV, barrier 2.66 ± 0.02 eV
→ N#C/C=N/C(N)CO: ΔE -1.76 ± 0.02 eV, barrier 3.05 ± 0.03 eV
# C[C@@H]1OC=C(Br)[C@@H]1C=O
→ C[C@H]1[C@@H](C=O)[C@@]1(Br)C=O: ΔE +0.31 ± 0.03 eV, barrier 2.47 ± 0.09 eV  ([1,3] shift of a group)
→ C=CO/C=C(Br)\C=C/O: ΔE +0.94 ± 0.03 eV, barrier 2.51 ± 0.03 eV
→ CC/C(C=O)=C(/Br)C=O: ΔE -0.04 ± 0.03 eV, barrier 2.94 ± 0.03 eV
→ CC1OC=C(Br)/C1=C\O: ΔE +0.08 ± 0.03 eV, barrier 3.01 ± 0.03 eV  ([1,3] hydrogen shift)
→ C=C[C@@H](C=O)[C@H](Br)C=O: ΔE +0.14 ± 0.03 eV, barrier 3.07 ± 0.03 eV
# CN(C)C#CC(=O)P
→ CN(C)C(P)=C=C=O: ΔE -0.55 ± 0.03 eV, barrier 1.58 ± 0.02 eV  ([1,3] shift of a group)
→ CN(C)C#CC(O)=P: ΔE +0.24 ± 0.03 eV, barrier 1.87 ± 0.02 eV  ([1,3] hydrogen shift)
→ C[N+](C)=C=CC([O-])=P: ΔE +0.87 ± 0.03 eV, barrier 1.95 ± 0.03 eV  ([1,3] hydrogen shift)
→ CN(C)/C=C1/PC1=O: ΔE -0.46 ± 0.03 eV, barrier 2.20 ± 0.09 eV
→ CN(C)C#CC1OP1: ΔE +0.42 ± 0.02 eV, barrier 2.96 ± 0.09 eV
→ CN1CC1=C=C(O)P: ΔE +1.08 ± 0.02 eV, barrier 3.02 ± 0.03 eV
# CC#C/C(F)=C\C(O)O
→ CC#C/C(F)=C\C=O.O: ΔE +0.24 ± 0.03 eV, barrier 2.00 ± 0.03 eV  (loss of water)
→ CC=C=C(F)C=C(O)O: ΔE -0.21 ± 0.03 eV, barrier 2.05 ± 0.03 eV  ([1,5] hydrogen shift)
→ C/C=C1/OC(O)C=C1F: ΔE -1.01 ± 0.03 eV, barrier 2.97 ± 0.03 eV
→ CC#CC#CC(O)O.F: ΔE +1.02 ± 0.03 eV, barrier 3.29 ± 0.03 eV  (loss of hydrogen fluoride)
# CC(C)N1[C@@H]2C[C@@H]21
→ C=C/C=N/C(C)C: ΔE -2.05 ± 0.02 eV, barrier 1.11 ± 0.02 eV
→ CC(C)N1[C]CC1: ΔE -0.17 ± 0.02 eV, barrier 2.12 ± 0.02 eV
→ CC(C)[NH+]1C2[CH-]C21: ΔE +2.57 ± 0.02 eV, barrier 2.89 ± 0.02 eV  (hydrogen shift)
→ CC(C)=NC1CC1: ΔE -1.72 ± 0.02 eV, barrier 3.34 ± 0.02 eV